Substituent effects on [R]CN(C)C(C)=O (loss of acetaldehyde), calculated (gas phase, electronic energies; products apart; closed-shell steps only; lowest routes found)

R = trifluoromethyl: CC(=O)N(C)CC(F)(F)F → C/N=C\C(F)(F)F.CC=O

barrier, reaction energy (kcal/mol)
R = trifluoromethoxy, 90 ± 1, 33 ± 1
R = chloro, 91 ± 1, 34 ± 1
R = bromo, 91 ± 1, 35 ± 1
R = trifluoromethyl, 97 ± 1, 43 ± 1
R = 4-pyridyl, 97 ± 2, 38 ± 1
R = phenyl, 98 ± 2, 38 ± 1
R = methylsulfonyl, 101 ± 1, 46 ± 1